Isomers, calculated energies in kJ/mol (electronic energies, gas phase; best shapes found; from a machine-learned potential, ±3 kJ/mol)

| isomer | energy |
|---|---|
| CC[C@@H]1OCO[C@@](C)(Cl)C1=O | 0 |
| CCC1=C(O)C(C)(Cl)OCO1 | 18 |
| CCC(=O)/C(O)=C(/C)OCCl | 47 |

| isomer | energy |
|---|---|
| C[SiH2]C(=O)O/C=N\O | 0 |
| C[SiH2]C(O)(C=O)N=O | 94 |
| C[SiH2]C1(O)O/C1=N/O | 148 |
| C[SiH2][C@@]1(O)O[C@@H]1N=O | 172 |

| isomer | energy |
|---|---|
| CC(N)([SiH3])OC(=O)C(C)(C)Cl | 0 |
| COC(=O)[C@@](C)(Cl)[C@@](C)(N)[SiH3] | 42 |
| CO/C(OC(C)(N)[SiH3])=C(/C)Cl | 171 |

| isomer | energy |
|---|---|
| CC1=CC(S)=C(C=O)CC1 | 0 |
| CC1(C)CC=C(C=O)C1=S | 6 |
| CC1CC=C(C=O)C(=S)C1 | 7 |
| CC1C=CC(C=O)=C(S)C1 | 8 |
| CC1=CCC(C=O)=C(S)C1 | 10 |
| C=C1CCC(C=O)=C(S)C1 | 26 |
| C[C@@]12CC=C(C=O)[C@]1(S)C2 | 68 |
| C[C@@]12CC=C3[C@H](O)S[C@]31C2 | 163 |